Lowest calculated barriers found (gas phase, no zero-point energy; relative to separate molecules; products apart, ions in contact; closed-shell steps only; from a machine-learned potential)

Reactant: C#CCCN=C=S.CO
Product: C=C(CCN=C=S)OC
Reaction energy: -35.5 ± 0.6 kcal/mol
Barrier: 47.7 ± 0.6 kcal/mol


Reactant: NC(N)C1C(=O)/C1=C\Br
Product: NC(N)=CC(=O)/C=C\Br
Reaction energy: -53.3 ± 0.6 kcal/mol
Barrier: 45.2 ± 2.1 kcal/mol

Reactant: NC(N)C1C(=O)/C1=C\Br
Product: N.N=CC1C(=O)/C1=C\Br
Reaction energy: +14.4 ± 0.6 kcal/mol
Barrier: 59.8 ± 0.6 kcal/mol


Reactant: C=CCN=C=S.F
Product: C=CCNC(F)=S
Reaction energy: -7.8 ± 0.5 kcal/mol
Barrier: 38.3 ± 0.5 kcal/mol

Reactant: C=CCN=C=S.F
Product: CC(F)CN=C=S
Reaction energy: -16.7 ± 0.5 kcal/mol
Barrier: 46.6 ± 0.5 kcal/mol

Reactant: C=CCN=C=S.F
Product: FCCCN=C=S
Reaction energy: -13.8 ± 0.5 kcal/mol
Barrier: 50.8 ± 0.5 kcal/mol

Reactant: C=CCN=C=S.F
Product: FC1CN=C(S)C1
Reaction energy: -15.7 ± 0.5 kcal/mol
Barrier: 63.7 ± 0.5 kcal/mol


Reactant: N[C@H]1[C@@]2(F)C=C[C@@]12COO
Product: NC1C(F)=CC=C1COO
Reaction energy: -46.0 ± 0.7 kcal/mol
Barrier: 22.4 ± 2.1 kcal/mol

Reactant: N[C@H]1[C@@]2(F)C=C[C@@]12COO
Product: N=CC1(COO)CC=C1F
Reaction energy: -29.1 ± 0.7 kcal/mol
Barrier: 33.6 ± 0.7 kcal/mol

Reactant: N[C@H]1[C@@]2(F)C=C[C@@]12COO
Product: N=CC1(F)CC=C1COO
Reaction energy: -28.2 ± 0.7 kcal/mol
Barrier: 49.0 ± 0.7 kcal/mol


Reactant: BO.Cc1ccc(CN=C=S)cc1
Product: CC1=CCC(CN=C=S)=CC1BO
Reaction energy: -2.0 ± 0.9 kcal/mol
Barrier: 43.9 ± 0.9 kcal/mol


Reactant: CB[C@H]1C[C@@H](C)C[C@H](C)O1
Product: C=CC[C@H](C)C[C@@H](O)BC
Reaction energy: +17.0 ± 0.7 kcal/mol
Barrier: 72.2 ± 0.7 kcal/mol

Reactant: CB[C@H]1C[C@@H](C)C[C@H](C)O1
Product: CB[C@H](O)C[C@@H](C)/C=C\C
Reaction energy: +14.3 ± 0.7 kcal/mol
Barrier: 83.2 ± 0.7 kcal/mol

Reactant: CB[C@H]1C[C@@H](C)C[C@H](C)O1
Product: CBC[C@@H]1O[C@@H](C)C[C@@H]1C
Reaction energy: -1.1 ± 0.7 kcal/mol
Barrier: 88.7 ± 2.1 kcal/mol


Reactant: CNC(S)C[SiH2]S
Product: C[NH2+]C([S-])C[SiH2]S
Reaction energy: +16.9 ± 0.5 kcal/mol
Barrier: 31.2 ± 0.5 kcal/mol

Reactant: CNC(S)C[SiH2]S
Product: C/N=C/C[SiH2]S.S
Reaction energy: +13.7 ± 0.5 kcal/mol
Barrier: 37.9 ± 0.5 kcal/mol

Reactant: CNC(S)C[SiH2]S
Product: CN/C=C/[SiH2]S.S
Reaction energy: +14.9 ± 0.5 kcal/mol
Barrier: 44.6 ± 0.5 kcal/mol


Reactant: C=C=CC(C)OC(C)=O
Product: C=C(/C=C/C)OC(C)=O
Reaction energy: -12.1 ± 0.4 kcal/mol
Barrier: 39.8 ± 0.4 kcal/mol

Reactant: C=C=CC(C)OC(C)=O
Product: C=C=CC=C.CC(=O)O
Reaction energy: +14.3 ± 0.4 kcal/mol
Barrier: 49.2 ± 0.4 kcal/mol

Reactant: C=C=CC(C)OC(C)=O
Product: C=C=C=CC.CC(=O)O
Reaction energy: +23.0 ± 0.4 kcal/mol
Barrier: 56.3 ± 0.4 kcal/mol

Reactant: C=C=CC(C)OC(C)=O
Product: C#CC.C=COC(C)=O
Reaction energy: +26.3 ± 0.4 kcal/mol
Barrier: 63.3 ± 0.4 kcal/mol

Reactant: C=C=CC(C)OC(C)=O
Product: C=C1C=C(C)OC1(C)O
Reaction energy: -15.5 ± 0.4 kcal/mol
Barrier: 67.7 ± 2.0 kcal/mol

Reactant: C=C=CC(C)OC(C)=O
Product: C=C=CC(C)OC(=C)O
Reaction energy: +27.3 ± 0.4 kcal/mol
Barrier: 74.6 ± 0.4 kcal/mol


Reactant: CS.S=C=NCc1ccncc1
Product: CSC(=S)NCc1ccncc1
Reaction energy: -19.9 ± 0.8 kcal/mol
Barrier: 30.9 ± 0.8 kcal/mol


Reactant: CN.CS(=O)(=O)CN=C=S
Product: CNS(C)(=O)(O)CN=C=S
Reaction energy: +40.6 ± 0.7 kcal/mol
Barrier: 53.9 ± 0.7 kcal/mol

Reactant: CN.CS(=O)(=O)CN=C=S
Product: CS(=O)([O-])=CN=C=S.C[NH3+]
Reaction energy: +13.7 ± 0.7 kcal/mol
Barrier: 54.5 ± 0.7 kcal/mol

Reactant: CN.CS(=O)(=O)CN=C=S
Product: C[NH+]=S(C)(=O)CNC([O-])=S
Reaction energy: +14.0 ± 0.7 kcal/mol
Barrier: 79.8 ± 0.8 kcal/mol


Reactant: N/C=C/C=C\P.NC1OC1=C=S
Product: N[C@H]1C=C[C@H](P)C(=S)[C@]12O[C@H]2N
Reaction energy: -58.7 ± 0.8 kcal/mol
Barrier: 17.5 ± 2.2 kcal/mol

Reactant: N/C=C/C=C\P.NC1OC1=C=S
Product: N[C@H](/C=C\CP)[C@]1(N)OC1=C=S
Reaction energy: -22.4 ± 0.8 kcal/mol
Barrier: 43.6 ± 0.8 kcal/mol


Reactant: C=C[C@H](O)[C@H](N)Cl
Product: C=CC(O)C=N.Cl
Reaction energy: +18.4 ± 0.5 kcal/mol
Barrier: 25.0 ± 0.5 kcal/mol

Reactant: C=C[C@H](O)[C@H](N)Cl
Product: C/C=C\O.N=CCl
Reaction energy: +20.5 ± 0.5 kcal/mol
Barrier: 57.4 ± 0.5 kcal/mol

Reactant: C=C[C@H](O)[C@H](N)Cl
Product: C=C/C=C(\N)Cl.O
Reaction energy: +11.4 ± 0.5 kcal/mol
Barrier: 78.2 ± 0.5 kcal/mol

Reactant: C=C[C@H](O)[C@H](N)Cl
Product: C[C@H]1N[C@H](Cl)[C@H]1O
Reaction energy: +10.0 ± 0.5 kcal/mol
Barrier: 80.8 ± 0.5 kcal/mol

Reactant: C=C[C@H](O)[C@H](N)Cl
Product: C=C[CH-][OH2+].N=CCl
Reaction energy: +100.5 ± 0.5 kcal/mol
Barrier: 94.7 ± 0.5 kcal/mol

Reactant: C=C[C@H](O)[C@H](N)Cl
Product: C=C.NC(Cl)C=O
Reaction energy: +19.9 ± 0.5 kcal/mol
Barrier: 98.4 ± 0.5 kcal/mol